Calculated relative energies of isomers, kcal/mol (gas phase, no zero-point energy; best shapes found)

isomer,energy
COS(=O)(=O)OC,0
C[O+](C)S(=O)(=O)[O-],12 ± 1
COS1(=O)(O)CO1,64 ± 1

isomer,energy
C[Si]1(C)CSC=C(N)C1=S,0
C[Si]1(C)CSCC(=N)C1=S,6 ± 1
C[Si]1(C)C=[S+]CC(N)=C1[S-],30 ± 2
C[Si]1(C)CSC2NC2=C1S,38 ± 1
C[Si]1(C)CS[C]C([NH3+])=C1[S-],41 ± 1

isomer,energy
C/C(O)=C1/S[SiH2]NCC1=N,0
C=C(O)C1=C(N)CN[SiH2]S1,5 ± 1
NC12CN[SiH2]SC1=C(O)C2,13 ± 1
C/C(O)=C1\S[Si@@H]2NC[C@]12N,14 ± 1

isomer,energy
CC1=CS[SiH2]1,0
C=C1CS[SiH2]1,3 ± 1
C=C([SiH3])C=S,23 ± 1
C=C=CS[SiH3],27 ± 1
[SiH3][C@@]12C[C@@H]1S2,45 ± 1
[SiH2]=C1CC1S,60 ± 1

isomer,energy
C=N[Si]1(C)CO1,0
C=N[Si](=C)OC,14 ± 1
C/N=[Si](/C)C=O,29 ± 1
C[Si]1(CO)C=N1,30 ± 1
C=N[Si](=C)CO,42 ± 1

isomer,energy
CC1(F)CNC=NO1,0
C=N/C=N\OC(C)F,23 ± 1
CC1(F)CN[C]NO1,24 ± 1
C=C(F)CNCN=O,43 ± 1